Computed activation energies (electronic energies, gas phase; relative to the pair in contact; closed-shell steps only; ±0.5 kcal/mol)

{"reactant": "C=NCC#CC.[Cl-]", "reactions_kcal_mol": [{"product": "C=NCCl.[C-]#CC", "barrier": 64.8, "type": "substitution at carbon"}, {"product": "CC#CC.[C-]#[NH+].[Cl-]", "barrier": 69.9}]}